Calculated relative energies of isomers, kcal/mol (gas phase, no zero-point energy; best shapes found; ±0.6 kcal/mol)

O=C=CC(=O)Br  0
O=C=C=C(O)Br  28
O=C(Br)C#CO  39
O=C=C(Br)[C]O  56

C=C(C)C(=O)C(C)C(=O)Cl  0
CC1=C(C(C)C(=O)Cl)OC1  27
CC1=C(/C(C)=C(\O)Cl)OC1  38
C=C1CO[C@]12[C@H](C)[C@@]2(O)Cl  57